Isomers by computed energy, kJ/mol (gas phase, electronic energies; best shapes found; ±3 kJ/mol)

C=CC(O)OC(=O)NCC < CCN/C=C\C(O)OC=O < C=C[C@@H](O)O[C@@H](O)/N=C/C < C=C[C@@H](O)O[C@@H](O)/N=C\C < C=C[C@@H](O)O[C@H]1ON1CC
0, 70, 135, 148, 330

N[Si]1(O)O[SiH2]NN=C1O < N[Si]1(O)OC(O)=NN[SiH2]1 < [O-][Si]1(O)[NH2+][SiH2]NN=C1O < NO[Si]1(O)[SiH2]NNC1=O < NO[Si]1(O)[SiH2]NN=C1O < O/C=N/N[SiH2][Si]1(O)NO1 < NO[Si](=O)[SiH2]N/N=C/O
0, 183, 185, 459, 474, 532, 581